Calculated relative energies of isomers, kcal/mol (electronic energies, gas phase; best shapes found; from a machine-learned potential)

CCC1(C)OC=CC1=N < C[C@H]1OC=CC(=N)[C@@H]1C < C/C=C(C)/C(N)=C/C=O < C/C=C(\C)C(=N)/C=C\O < C=C/C(C)=C(N)\C=C/O
0.0, 0.6 ± 0.7, 0.8 ± 0.7, 6.9 ± 0.7, 14.5 ± 0.7

CC1(C=C=O)CC1 < CCC(C)=C=C=O < C=C(C#CO)CC < CC1(C#CO)CC1
0.0, 2.6 ± 0.3, 21.9 ± 0.3, 29.9 ± 0.3

O=C(C=S)CCC(Cl)=C=S < S=C=C1CCC1(C=S)OCl < S=C=C(CCC#CS)OCl < S=C1C2=CC[C@]2(OCl)[C@@H]1S
0.0, 52.8 ± 0.7, 68.2 ± 0.7, 79.5 ± 0.7

C[C@H]1[C@H](C)S[Si](C)(C)[C@@H]1C < CCC1(C)CCS[Si]1(C)C < CC[C@]1(C)[C@H](C)S[Si]1(C)C < C/C=C(\C)[Si](C)(C)SCC
0.0, 2.7 ± 0.7, 13.3 ± 0.7, 17.5 ± 0.7

O=COCc1ccncc1 < O=C1OCC2=CCN=CC12 < C=C1C=CN=CC1OC=O < C1=N[C@H]2C=C3CO[C@H](O2)[C@H]13 < O=C1OCC2=CC1N=CC2
0.0, 14.9 ± 0.7, 30.5 ± 0.7, 58.2 ± 0.8, 64.8 ± 0.7

C=C(CC=S)C(=O)C#CC < C=C1CC(=S)C(C)=C=C1O < C=C=C=C(O)C(=C)CC=S < CC#CC1=C2CSC(C2)O1 < C=C=C1C(=O)C1(C)CC=S < C=C(/C=C/[S-])C(=[OH+])C#CC < CC#C/C([O-])=C(\C)CC#[S+]
0.0, 9.2 ± 0.7, 17.0 ± 0.7, 30.7 ± 0.7, 31.4 ± 0.7, 39.3 ± 2.1, 39.9 ± 0.7

O=C1CCCN1S < S/N=C1/CCCO1 < C=CCC(=O)NS < OC1=CCCN1S < O=CCC/C=N/S < O=C=CCCNS
0.0, 14.5 ± 0.5, 15.6 ± 0.5, 23.0 ± 0.5, 25.7 ± 0.5, 35.1 ± 0.5

CC1=NS[C@](C)(Cl)P[C@H]1O < C[C@@]1(Cl)P[C@H]2O[C@@]2(C)NS1 < C=C(Cl)P[C@@H](O)[C@H](C)N=S
0.0, 12.1 ± 0.7, 39.5 ± 2.1

CC(CC=O)C(N)=O < NC(=O)[C@@H]1C[C@@H](O)C1 < N=C(O)[C@@H]1C[C@@H](O)C1
0.0, 15.3 ± 0.6, 27.2 ± 0.6

N[C@]1(C(=O)C=O)C[C@H]1Cl < N[C@]1(C2=COO2)C[C@H]1Cl < [O-]/C=C1\O[NH2+][C@@]12C[C@H]2Cl
0.0, 84.8 ± 0.6, 114.6 ± 0.6